Computed reactions, easiest found (gas phase, electronic energies; relative to separate molecules; products apart, ions in contact; closed-shell steps only; machine-learned potential)

reactant: CC(=N)[SiH3].Nc1ccccc1
product: C[C@](N)([SiH3])[C@H]1C=CC=CC1=N
barrier: 30.8 ± 0.8 kcal/mol
reaction energy: 8.8 ± 0.8 kcal/mol

reactant: CC(=N)[SiH3].Nc1ccccc1
product: C[C@]1([SiH3])N[C@H]2C=C[C@@H]1C=C2N
barrier: 38.2 ± 0.8 kcal/mol
reaction energy: 16.2 ± 0.8 kcal/mol

reactant: CC(=N)[SiH3].Nc1ccccc1
product: CC(N)([SiH3])Nc1ccccc1
barrier: 45.0 ± 0.8 kcal/mol
reaction energy: -11.2 ± 0.8 kcal/mol

reactant: CC(=N)[SiH3].Nc1ccccc1
product: CC(=N)[SiH2]C1(N)C=CCC=C1
barrier: 45.8 ± 0.8 kcal/mol
reaction energy: 9.2 ± 0.8 kcal/mol

reactant: CC(=N)[SiH3].Nc1ccccc1
product: C[C@H]([SiH3])N[C@H]1C=CC=CC1=N
barrier: 54.1 ± 0.8 kcal/mol
reaction energy: 17.6 ± 0.8 kcal/mol

reactant: CC(=N)[SiH3].Nc1ccccc1
product: C=C(N)[SiH3].N=C1C=CCC=C1
barrier: 59.5 ± 0.8 kcal/mol
reaction energy: 25.6 ± 0.8 kcal/mol

reactant: CC(=N)[SiH3].Nc1ccccc1
product: CC(=[SiH2])NC1CC=CC=C1N
barrier: 61.3 ± 0.8 kcal/mol
reaction energy: 31.7 ± 0.8 kcal/mol

reactant: C#CCCCN=N
product: C1=CCCNNC=1
barrier: 51.1 ± 0.5 kcal/mol
reaction energy: 6.8 ± 0.5 kcal/mol

reactant: C#CCCCN=N
product: C=NNC=C1CC1
barrier: 78.8 ± 0.5 kcal/mol
reaction energy: 6.2 ± 0.5 kcal/mol

reactant: C=CC/C=C\C=[O+]/COC
product: C=CC/C=C\C=[O+]/C.C=O
barrier: 63.7 ± 0.5 kcal/mol
reaction energy: 7.0 ± 0.4 kcal/mol

reactant: C[C@H]1CN[C@H](O)OC1
product: CC(CO)CNC=O
barrier: 38.1 ± 0.6 kcal/mol
reaction energy: -7.4 ± 0.6 kcal/mol

reactant: C[C@H]1CN[C@H](O)OC1
product: CC1CN=COC1.O
barrier: 54.4 ± 0.6 kcal/mol
reaction energy: 8.1 ± 0.6 kcal/mol

reactant: C[C@H]1CN[C@H](O)OC1
product: CC(CO)C/N=C/O
barrier: 62.4 ± 0.6 kcal/mol
reaction energy: 5.6 ± 0.6 kcal/mol

reactant: C[C@H]1CN[C@H](O)OC1
product: C[C-]1C[NH2+]C(O)OC1
barrier: 77.5 ± 0.6 kcal/mol
reaction energy: 72.7 ± 0.6 kcal/mol

reactant: C[C@H]1CN[C@H](O)OC1
product: C=C(C)CNC(O)O
barrier: 83.4 ± 0.6 kcal/mol
reaction energy: 9.8 ± 0.6 kcal/mol

reactant: C[C@H]1CN[C@H](O)OC1
product: CC(C)CNC(=O)O
barrier: 90.9 ± 0.6 kcal/mol
reaction energy: -28.1 ± 0.6 kcal/mol

reactant: CC(=N)S(C)=O.NN
product: CS(=O)C(C)(N)NN
barrier: 38.5 ± 0.6 kcal/mol
reaction energy: -18.2 ± 0.6 kcal/mol

reactant: CC(=N)S(C)=O.NN
product: C[C-](NNN)[S+](C)O
barrier: 53.8 ± 0.6 kcal/mol
reaction energy: 36.6 ± 0.6 kcal/mol

reactant: CCC1SC(O)=C1Cl
product: CC/C=C(\Cl)C(O)=S
barrier: 23.1 ± 0.6 kcal/mol
reaction energy: -11.7 ± 0.6 kcal/mol

reactant: CCC1SC(O)=C1Cl
product: CCC(S)C(Cl)=C=O
barrier: 66.3 ± 0.6 kcal/mol
reaction energy: 3.7 ± 0.6 kcal/mol

reactant: CCC1SC(O)=C1Cl
product: C=C.OC1SC=C1Cl
barrier: 66.7 ± 0.6 kcal/mol
reaction energy: 33.0 ± 0.6 kcal/mol

reactant: FC1(Cl)CN=N1.FC1C=CS1
product: FC1=C[C@H](N2NC[C@]2(F)Cl)S1
barrier: 37.0 ± 0.8 kcal/mol
reaction energy: -23.9 ± 0.8 kcal/mol

reactant: C=[N+](C)[O-].N=CCN
product: CN1CNC(CN)O1
barrier: 16.1 ± 0.6 kcal/mol
reaction energy: -24.6 ± 0.6 kcal/mol

reactant: C=[N+](C)[O-].N=CCN
product: CN(O)CNCC=N
barrier: 23.2 ± 0.6 kcal/mol
reaction energy: -16.1 ± 0.6 kcal/mol

reactant: C=[N+](C)[O-].N=CCN
product: C=[N+]([O-])CC(N)CN
barrier: 24.1 ± 0.6 kcal/mol
reaction energy: -22.7 ± 0.6 kcal/mol

reactant: C=[N+](C)[O-].N=CCN
product: CN(O)C/N=C\CN
barrier: 37.6 ± 0.6 kcal/mol
reaction energy: -13.8 ± 0.6 kcal/mol

reactant: C=[N+](C)[O-].N=CCN
product: CN(O)CN/C=C\N
barrier: 37.8 ± 0.6 kcal/mol
reaction energy: -17.5 ± 0.6 kcal/mol

reactant: C=[N+](C)[O-].N=CCN
product: CN(O)CC(N)C=N
barrier: 42.9 ± 0.6 kcal/mol
reaction energy: -21.2 ± 0.6 kcal/mol